Computed barriers and reaction energies (gas phase, electronic energies; closed-shell steps only; ±0.7 kcal/mol)

FC1CCCOC(=[O:2])C1=[CH2:1]>>FC1CCCOC2=C1[CH2:1][O:2]2
formed C1–O2
Ea = 58 kcal/mol   energy change 31 kcal/mol

C=C1C(=[O:1])[O:2][CH2:3][CH2:4]CC1F>>C=C(C([OH:1])=[O:2])C(F)C[CH:4]=[CH2:3]
broken O2–C3, C4–H5; formed O1–H5
Ea = 61 kcal/mol   energy change 3 kcal/mol

C=C1C(F)CC[CH2:3][O:2][C:1]1=O>>C=C(C(F)CC[CH:3]=[O:2])[CH:1]=O
broken C1–O2, C3–H4; formed C1–H4
Ea = 69 kcal/mol   energy change 14 kcal/mol

O=C1O[CH2:3]CCC(F)[C:2]1=[CH2:1]>>O=C1O[C@@H:3]2CC[C@@H](F)[C@:2]12[CH3:1]
broken C3–H4; formed C1–H4, C2–C3
Ea = 88 kcal/mol   energy change -14 kcal/mol